Calculated reaction energies (electronic energies, gas phase; products apart; ±0.018 eV)

reaction, reaction energy (eV)
[N-]=[N+]=CCCc1ccccc1>>c1ccc(CCC2N=N2)cc1,0.31
[N-]=[N+]=CCCc1ccccc1>>C1=C[C@H]2N3N=CCC[C@]23C=C1,1.17
[N-]=[N+]=CCCc1ccccc1>>C1=NNC(c2ccccc2)C1,-0.67
CCCC=[N+]=[N-]>>CC1CC=NN1,-0.72
CCCC=[N+]=[N-]>>CC/C=C/N=N,0.09
CCCC=[N+]=[N-]>>C1=NNCCC1,-0.65
CCCC=[N+]=[N-]>>CC/C=C\N=N,0.12
CCCC=[N+]=[N-]>>C#[N+][NH-].C=CC,2.06